Calculated barriers (gas phase, no zero-point energy; relative to separate molecules; closed-shell steps only)

Start: CSC/[O+]=C(/C)O

| product | barrier (kcal/mol) |
|---|---|
| C[SH+]COC(C)=O | 6 ± 1 |


Start: CSC1OC=C(N=O)S1

| product | barrier (kcal/mol) |
|---|---|
| CS[C@H]1O[C@H]2ON=C2S1 | 33 ± 1 |


Start: C=C=C(CC)N/N=C/O

| product | barrier (kcal/mol) |
|---|---|
| C=C=C(CC)NNC=O | 36 ± 1 |
| C=C/C(CC)=N/N=C/O | 43 ± 1 |
| C=CC(=N)CC.N#CO | 44 ± 1 |
| CCC1=C(C)N1/N=C/O | 57 ± 1 |
| C=C=C(CC)[N-]/[NH+]=C/O | 66 ± 1 |


Start: C/C=N\CCC1CCO1

| product | barrier (kcal/mol) |
|---|---|
| C=CCC/N=C\C.C=O | 65 ± 1 |
| C/C=N\C/C=C/CCO | 65 ± 1 |
| C/C=N\CCC=O.C=C | 66 ± 1 |
| C=CN=C.CC1CCO1 | 81 ± 1 |
| C/C=N\CC/C=C/CO | 88 ± 1 |
| C[C@H]1NCC[C@H]2OC[C@@H]12 | 95 ± 1 |


Start: CP(C)SCN.C[C@H]1N[C@]1(N)S

| product | barrier (kcal/mol) |
|---|---|
| C[C@H]1N(P(C)C)[C@]1(N)S.NCS | 48 ± 1 |
| C[C@@H](N[C@H](N)SP(C)C)[C@@H](N)S | 70 ± 2 |


Start: N=C(S)/C=C(/CS)CBr

| product | barrier (kcal/mol) |
|---|---|
| NC(=S)/C=C(/CS)CBr | 27 ± 1 |
| N/C(S)=C\C1(CBr)CS1 | 32 ± 1 |
| C=C(/C=C(/S)NBr)CS | 45 ± 1 |
| N=C(S)CC1(CBr)CS1 | 53 ± 1 |
| N#C/C=C(/CS)CBr.S | 54 ± 1 |


Start: CC1COC=C=C1S

| product | barrier (kcal/mol) |
|---|---|
| CC1COC=CC1=S | 21 ± 1 |
| C#CC(=S)C(C)CO | 46 ± 1 |
| C#C[C@H](S)[C@H](C)C=O | 54 ± 1 |
| C[C@]12COC=C1[C@@H]2S | 66 ± 1 |


Start: C=C(C)C(=O)Br

| product | barrier (kcal/mol) |
|---|---|
| CC(=C=O)CBr | 42 ± 1 |
| CC1(Br)CC1=O | 58 ± 1 |
| C=C(C)Br.[C-]#[O+] | 63 ± 1 |
| Br.CC1=CC1=O | 67 ± 1 |
| CC1=CC1(O)Br | 84 ± 1 |


Start: CC(=C=O)N(O)CF

| product | barrier (kcal/mol) |
|---|---|
| C/C(=N/CF)C(=O)O | 32 ± 1 |
| CC#CO.O=NCF | 58 ± 1 |
| CC1C(=O)ON1CF | 63 ± 1 |
| C/C(C=O)=[N+](\[O-])CF | 66 ± 2 |
| CC1=C(O)ON1CF | 74 ± 1 |
| CC1=NOC1=O.CF | 85 ± 1 |


Start: C#CC=C=C(O)N=C

| product | barrier (kcal/mol) |
|---|---|
| C#CC#C/C(O)=N\C | 31 ± 1 |
| C=NC(=O)C1=CC1=C | 37 ± 1 |
| [CH]/N=C(O)/C=C/C#C | 44 ± 1 |
| C#CCC#CO.C#N | 50 ± 1 |


Start: CN/C(C)=C\C(O)OS

| product | barrier (kcal/mol) |
|---|---|
| C/[NH+]=C(\C)CC(O)O[S-] | 23 ± 1 |
| CN/C(C)=C\C=O.OS | 29 ± 1 |
| C/N=C(C)/C=C\OS.O | 41 ± 1 |


Start: CC1=CCC(Cl)SC1

| product | barrier (kcal/mol) |
|---|---|
| CC1=CC=CSC1.Cl | 40 ± 1 |
| C=C(C)CCC(=S)Cl | 75 ± 1 |
| C/C(=C/C=C/Cl)CS | 75 ± 2 |
| CC1=CC(CCl)SC1 | 94 ± 1 |